Calculated reaction energies (gas phase, electronic energies; products apart; from a machine-learned potential, ±0.02 eV)

**CPC=C=S**

| product | reaction energy (eV) | kind |
|---|---|---|
| C/P=C/C=S | -0.13 | [1,3] hydrogen shift |
| CPC1=CS1 | +1.22 |  |
| CP1CC1=S | +0.27 |  |
| C#CS.C=P | +2.12 |  |
| CPC#CS | +0.54 |  |
| CP1=CC=1S | +0.54 |  |

* * *

**S=c1nc[nH]nc1Br**

| product | reaction energy (eV) | kind |
|---|---|---|
| N#CBr.N=CN=C=S | +0.42 | retro-[4+2] cycloaddition |
| [S-]c1ncn[nH+]c1Br | +0.38 | [1,2] hydrogen shift |
| Sc1ncnnc1Br | -0.07 | [1,5] hydrogen shift |
| S=C1N2CN=NC12Br | +1.88 |  |

* * *

**C/C=C(/C)BCC**

| product | reaction energy (eV) | kind |
|---|---|---|
| B/C(C)=C\C.C=C | +1.45 | loss of ethylene |
| CB/C(=C/C)CC | -0.19 |  |
| C/C=C/CBCC | +0.06 |  |
| C[C@@H]1BCC[C@@H]1C | -0.52 |  |